Computed reactions and barriers (gas phase, no zero-point energy; products apart; ±0.8 kcal/mol)

CC[P:2](/C(C(C)C)=[CH:1]\C)[S:3][CH3:4]>>CC/[P:2]=C(\C(C)C)[CH2:1]C.[S:3]=[CH2:4]
broken P2–S3, C4–H5; formed C1–H5
ΔE 44.0 kcal/mol   Ea = 48.8 kcal/mol

CS[P:2](/C(C(C)C)=[CH:1]\C)[CH2:3][CH3:4]>>CS/[P:2]=C(\C(C)C)[CH2:1]C.[CH2:3]=[CH2:4]
broken P2–C3, C4–H5; formed C1–H5
ΔE 27.7 kcal/mol   Ea = 55.8 kcal/mol

CCP(S[CH3:3])/[C:2](C(C)C)=[CH:1]\C>>CCP1S[CH2:3][C@@H:1](C)[C@H:2]1C(C)C
broken C3–H4; formed C1–C3, C2–H4
ΔE -17.9 kcal/mol   Ea = 91.9 kcal/mol